Isomers, calculated energies in kJ/mol (electronic energies, gas phase; best shapes found; ±2 kJ/mol)

| isomer | energy |
|---|---|
| C[Si@H](O)[C@](C)(N)C#N | 0 |
| CC(N)=C=N[SiH](C)O | 44 |
| C[C@@H](N)C#[N+][Si@H](C)[O-] | 93 |
| C[Si@H](O)[C@]1(C)NC1=N | 138 |